Isomers, calculated energies in kcal/mol (gas phase, electronic energies; best shapes found; machine-learned potential)

isomer,energy
CC(=O)CC1(O)CCCN1,0.0
CC(=O)ON1CCCC1C,29.7 ± 0.7
CC(=O)CC1CCCN1O,38.5 ± 0.7
C/C(O)=C/C1CCCN1O,45.9 ± 0.7

isomer,energy
O=C1C=CCCC1,0.0
CCCC=C=C=O,41.2 ± 0.3
C=C=C(O)CC=C,50.6 ± 0.3
OC1=C=CCCC1,51.1 ± 0.3

isomer,energy
C=C1SC1(N)C(C)=O,0.0
C=C([S-])C(=[NH2+])C(C)=O,9.6 ± 0.6
CC(=O)C1(N)CC1=S,16.1 ± 0.6
C/C([O-])=C(/N)CC#[S+],31.7 ± 2.1

isomer,energy
CO[C@@]1(C)[C@H](N)CCS[C@H]1C,0.0
CCS[C@@H](C)[C@](C)(C=N)OC,18.3 ± 0.8
CO[C@H](C)[C@H](C)SCCC=N,18.4 ± 0.8
C=C[C@@](C)(OC)[C@H](N)CCS,22.5 ± 0.8
C=C[C@@H](N)[C@](C)(OC)[C@H](C)S,24.3 ± 0.8
C[OH+][C-](C)C(C)SCCC=N,93.2 ± 0.8